C#Cc1ccc(F)cc1 with 6 partners: lowest calculated barriers found (gas phase, no zero-point energy; relative to the pair in contact; products in contact; closed-shell steps only; from a machine-learned potential, ±0.8 kcal/mol)

| partner | products | barrier (kcal/mol) | reaction energy (kcal/mol) |
|---|---|---|---|
| hydroxide | C#Cc1c[c-]c(F)cc1.O | 1 | -5 |
| acetaldehyde enolate | C=CO.[C-]#Cc1ccc(F)cc1 | 4 | 2 |
| methaniminium | C#C[C@@]12C=C[C@@](F)(C=C1)[NH2+]C2 | 22 | 11 |
| dihydrogen phosphate | C#CC1=CC(P(=O)([O-])O)C(F)=CC1O | 89 | 31 |
| fluoride | F/C=[C-]\c1ccc(F)cc1 | 11 | 5 |
| cyanomethanide | CC#N.[C-]#Cc1ccc(F)cc1 | 5 | -8 |